Easiest reactions found, calculated (gas phase, no zero-point energy; products apart; from a machine-learned potential, ±0.5 kcal/mol)

Reactions of N=CC(O)SC=O

| product | barrier (kcal/mol) | reaction energy (kcal/mol) | kind |
|---|---|---|---|
| N=CC=O.OC=S | 22.9 | 19.1 |  |
| N/C=C\O.O=C=S | 42.9 | -10.0 |  |
| O[C@H]1C=N[C@@H](O)S1 | 47.6 | -1.3 |  |
| O[C@H]1C=N[C@H](O)S1 | 49.6 | -0.1 |  |
| N=C[C@H]1O[C@@H](O)S1 | 64.2 | 15.5 |  |
| N/C=C(/O)SC=O | 69.0 | 3.2 | [1,3] hydrogen shift |